Calculated reaction path (gas phase, electronic energies; ±0.03 eV)

CC(C)c1ccco1.[NH4+] → CC(C)C1=[O+]CC=C1.N (hydrogen transfer between molecules)

Start (Å)
C 0.206 1.527 -1.978
C -0.575 0.422 -1.498
C 0.249 -0.330 -0.719
O 1.491 0.248 -0.675
C 1.451 1.365 -1.456
C 0.075 -1.583 0.070
C -1.292 -2.200 -0.186
C 0.291 -1.321 1.563
H -0.102 2.305 -2.655
H -1.602 0.202 -1.732
H 2.378 1.897 -1.571
H 0.848 -2.280 -0.263
H -1.390 -3.128 0.371
H -2.090 -1.530 0.139
H -1.439 -2.421 -1.241
H -0.520 -0.702 1.963
H 0.268 -2.254 2.121
H 1.257 -0.852 1.756
N 0.060 2.136 1.161
H 0.620 2.842 1.632
H 0.240 2.159 0.138
H 0.307 1.205 1.503
H -0.927 2.306 1.338

Saddle point (Å), 0.65 eV above the start
C 0.047 1.416 -1.789
C -0.721 0.303 -1.498
C 0.055 -0.499 -0.661
O 1.227 0.064 -0.426
C 1.244 1.329 -1.043
C -0.226 -1.812 -0.018
C -1.659 -2.256 -0.278
C 0.095 -1.763 1.479
H -0.226 2.248 -2.418
H -1.714 0.078 -1.842
H 2.225 1.596 -1.414
H 0.460 -2.524 -0.488
H -1.824 -3.232 0.168
H -2.368 -1.559 0.173
H -1.876 -2.334 -1.342
H -0.561 -1.055 1.987
H -0.072 -2.745 1.914
H 1.129 -1.481 1.658
N 0.906 2.879 1.174
H 0.743 3.860 0.973
H 1.051 2.149 0.002
H 1.743 2.810 1.742
H 0.126 2.541 1.727

Product (Å), +0.36 eV from the start
C -0.114 1.349 -1.729
C -0.817 0.213 -1.516
C -0.036 -0.582 -0.622
O 1.064 0.009 -0.296
C 1.123 1.303 -0.942
C -0.308 -1.928 -0.064
C -1.710 -2.414 -0.412
C -0.041 -1.947 1.445
H -0.394 2.183 -2.354
H -1.774 -0.068 -1.919
H 2.041 1.333 -1.530
H 0.431 -2.578 -0.547
H -1.844 -3.420 -0.022
H -2.467 -1.777 0.045
H -1.879 -2.451 -1.487
H -0.743 -1.297 1.965
H -0.180 -2.960 1.812
H 0.973 -1.631 1.679
N 1.288 3.452 1.389
H 1.222 4.409 1.061
H 1.168 2.067 -0.141
H 2.196 3.373 1.832
H 0.609 3.369 2.136

Changing bonds at start, saddle and product (Å; atoms numbered as listed): N19-H21 1.04, 1.39, 2.07; C5-H21 2.15, 1.34, 1.11


CC[C@]1(C)N[C@H]1OC → CCC(C)(C=N)OC

Start (Å)
C -1.715 1.118 1.601
C -0.889 1.524 0.386
C 0.079 0.449 -0.049
C 1.073 0.018 0.999
N 0.625 0.545 -1.428
C -0.381 -0.459 -1.124
O -0.104 -1.808 -1.280
C 1.251 -2.229 -1.287
H -2.430 1.894 1.866
H -2.267 0.200 1.401
H -1.078 0.943 2.466
H -0.326 2.435 0.607
H -1.553 1.759 -0.450
H 1.915 -0.494 0.548
H 1.456 0.894 1.526
H 0.611 -0.643 1.731
H 0.217 1.319 -1.939
H -1.384 -0.287 -1.496
H 1.289 -3.123 -1.904
H 1.896 -1.462 -1.710
H 1.588 -2.481 -0.281

Saddle point (Å), 2.48 eV above the start
C -1.641 0.495 1.783
C -1.101 1.340 0.620
C 0.058 0.685 -0.033
C 1.282 0.438 0.759
N 1.185 0.491 -2.026
C -0.008 0.256 -1.407
O -0.405 -1.263 -1.021
C 0.702 -2.131 -0.906
H -2.498 0.993 2.232
H -1.949 -0.484 1.421
H -0.885 0.358 2.553
H -0.764 2.305 1.012
H -1.888 1.522 -0.109
H 2.136 0.348 0.094
H 1.433 1.226 1.497
H 1.162 -0.503 1.306
H 1.018 0.607 -3.024
H -0.934 0.528 -1.912
H 0.551 -2.992 -1.557
H 1.620 -1.625 -1.220
H 0.801 -2.487 0.124

Product (Å), -0.67 eV from the start
C -1.630 0.377 1.798
C -1.131 0.942 0.476
C 0.034 0.164 -0.139
C 1.228 0.081 0.794
N 1.494 1.403 -1.661
C 0.376 0.834 -1.449
O -0.509 -1.125 -0.446
C 0.424 -2.056 -0.955
H -2.537 0.895 2.107
H -1.859 -0.682 1.703
H -0.893 0.500 2.590
H -0.812 1.978 0.604
H -1.943 0.940 -0.254
H 2.100 -0.325 0.288
H 1.494 1.076 1.145
H 0.983 -0.546 1.649
H 1.513 1.808 -2.594
H -0.430 0.789 -2.189
H -0.151 -2.903 -1.317
H 1.005 -1.641 -1.783
H 1.114 -2.399 -0.182

Bond lengths, start to saddle to product (Å; atoms in order): C3-N5 1.49, 2.30, 2.45; C6-O7 1.39, 1.62, 2.37; C3-O7 2.58, 2.23, 1.43


C#C[SiH](C)COC → C#C[Si](=C)C.CO (loss of methanol)

Start (Å)
C -2.772 0.650 -0.479
C -1.755 0.082 -0.138
Si -0.204 -0.781 0.315
C -0.241 -2.488 -0.424
C 1.303 0.152 -0.350
O 1.818 1.170 0.494
C 0.914 2.239 0.651
H -3.662 1.151 -0.773
H -0.125 -0.834 1.786
H -1.119 -3.035 -0.082
H -0.283 -2.437 -1.513
H 0.646 -3.053 -0.140
H 2.112 -0.572 -0.473
H 1.087 0.556 -1.350
H 0.004 1.927 1.173
H 0.626 2.659 -0.318
H 1.417 3.000 1.239

Saddle point (Å), 2.94 eV above the start
C -2.987 0.347 -0.656
C -1.932 -0.166 -0.335
Si -0.362 -0.896 0.299
C -0.269 -2.686 -0.301
C 0.947 0.055 -0.625
O 1.648 1.022 0.745
C 0.998 2.310 0.832
H -3.910 0.789 -0.944
H 1.206 0.430 1.412
H -0.946 -3.301 0.288
H -0.536 -2.791 -1.351
H 0.739 -3.075 -0.152
H 1.877 -0.434 -0.896
H 0.737 0.922 -1.244
H -0.084 2.177 0.825
H 1.320 2.882 -0.030
H 1.318 2.799 1.748

Product (Å), +1.03 eV from the start
C -2.931 0.354 -0.366
C -1.862 -0.202 -0.493
Si -0.292 -1.082 -0.637
C -0.223 -2.637 0.358
C 0.975 -0.448 -1.578
O 1.920 1.612 0.803
C 0.767 2.424 0.913
H -3.866 0.851 -0.262
H 1.726 0.927 0.153
H -0.371 -2.421 1.415
H -1.006 -3.325 0.045
H 0.743 -3.121 0.230
H 1.920 -0.966 -1.679
H 0.863 0.459 -2.157
H 0.526 2.924 -0.028
H 0.979 3.182 1.663
H -0.108 1.855 1.236

Changing bonds at start, saddle and product (Å; atoms numbered as listed): Si3-H9 1.47, 2.34, 2.95; C5-O6 1.42, 1.82, 3.29; O6-H9 3.08, 0.99, 0.96